Easiest reactions found, calculated (gas phase, electronic energies)

**BC1C=CC/C1=C\C**

| product | barrier (kcal/mol) | reaction energy (kcal/mol) | kind |
|---|---|---|---|
| B[C@@]12C=CC[C@@H]1[C@H]2C | 50.6 ± 2.1 | +0.2 ± 0.6 |  |